Calculated reactions (electronic energies, gas phase; products apart; closed-shell steps only; machine-learned potential)

CC(C)([C:2]#[CH:1])/[CH:3]=C/[NH2:4] → CC1(C)[C:2](=[CH2:1])[CH:3]1C=[NH:4] (rearrangement): broken N4-H5; formed C1-H5, C2-C3; Ea = 57 ± 1 kcal/mol   energy change 0 ± 1 kcal/mol

C#CC(C)(C)/[CH:1]=C/[NH2:2] → C#CC(C)(C)[CH2:1]C=[NH:2] ([1,3] hydrogen shift): broken N2-H3; formed C1-H3; Ea = 67 ± 1 kcal/mol   energy change -2 ± 1 kcal/mol

C[C:2](C)(C#[CH:1])/[CH:3]=[CH:4]/N → C[C:2](C)=C=[CH2:1].N[C:4]#[CH:3] (fragmentation): broken C2-C3, C4-H5; formed C1-H5; Ea = 72 ± 1 kcal/mol   energy change 39 ± 1 kcal/mol

CC(/C=C/N)([C:2]#[CH:1])[CH3:3] → CC1(/C=C/N)[C:2](=[CH2:1])[CH2:3]1 (rearrangement): broken C3-H4; formed C1-H4, C2-C3; Ea = 86 ± 2 kcal/mol   energy change 4 ± 1 kcal/mol

CC(C)(/C=[CH:3]/N)[C:2]#[CH:1] → CC1(C)C=[C:3](N)[C:2]1=[CH2:1] (rearrangement): broken C3-H4; formed C1-H4, C2-C3; Ea = 102 ± 1 kcal/mol   energy change -12 ± 1 kcal/mol